Easiest reactions found, calculated (electronic energies, gas phase; relative to separate molecules; products apart, ions in contact; closed-shell steps only; from a machine-learned potential)

Reactions of C=C=C([C@@H](S)Cl)[C@@]1(Cl)CO1
  C=C=C(C=S)C1(Cl)CO1.Cl   barrier 36 ± 1 kcal/mol   reaction energy 12 ± 1 kcal/mol  (loss of hydrogen chloride)
  C#C/C(=C\S)C1(Cl)CO1.Cl   barrier 45 ± 1 kcal/mol   reaction energy 11 ± 1 kcal/mol  (loss of hydrogen chloride)
  C#C/C(=C1\CO1)C(S)Cl.Cl   barrier 46 ± 1 kcal/mol   reaction energy 26 ± 1 kcal/mol  (loss of hydrogen chloride)
  C=C=C(C(=O)CCl)C(S)Cl   barrier 48 ± 1 kcal/mol   reaction energy -26 ± 1 kcal/mol
  C=C1OCC(Cl)=C1C(S)Cl   barrier 48 ± 1 kcal/mol   reaction energy -41 ± 1 kcal/mol  ([1,3] shift of a group)
  CC1=C([C@@]2(Cl)CO2)[C@H](Cl)S1   barrier 53 ± 2 kcal/mol   reaction energy -20 ± 1 kcal/mol
  C=C/C(=C(/Cl)C=O)C(S)Cl   barrier 53 ± 2 kcal/mol   reaction energy -34 ± 1 kcal/mol
  C#C/C(=C(/Cl)CO)C(S)Cl   barrier 55 ± 1 kcal/mol   reaction energy -11 ± 1 kcal/mol


Reactions of C#CCC1(C)OCC1=S
  C=C=CSC1=C(C)OC1   barrier 33 ± 1 kcal/mol   reaction energy 6 ± 1 kcal/mol  ([3,3] sigmatropic shift)
  C#CC[C@@]1(C)O[C@H]2S[C@H]21   barrier 46 ± 1 kcal/mol   reaction energy 4 ± 1 kcal/mol
  C#C/C=C(/C)C(=S)CO   barrier 59 ± 1 kcal/mol   reaction energy -10 ± 1 kcal/mol
  C#CCC(=C)C(=S)CO   barrier 63 ± 1 kcal/mol   reaction energy -4 ± 1 kcal/mol


Reactions of C[C@@H](S)[C@H](CN)OCN
  C[C@@H](SCN)[C@@H](O)CN   barrier 47 ± 1 kcal/mol   reaction energy -4 ± 1 kcal/mol
  C/C(S)=C/CN.NCO   barrier 72 ± 1 kcal/mol   reaction energy 15 ± 1 kcal/mol
  CC(S)[C-](C[NH3+])OCN   barrier 75 ± 1 kcal/mol   reaction energy 62 ± 1 kcal/mol  ([1,3] hydrogen shift)
  C=CC(CN)OCN.S   barrier 76 ± 1 kcal/mol   reaction energy 23 ± 1 kcal/mol  (loss of hydrogen sulfide)
  CC(S)/C=C\N.NCO   barrier 81 ± 1 kcal/mol   reaction energy 12 ± 1 kcal/mol


Reactions of N=C(F)C=O
  OC1N=C1F   barrier 54 ± 2 kcal/mol   reaction energy 35 ± 1 kcal/mol
  F.N#CC=O   barrier 57 ± 1 kcal/mol   reaction energy 8 ± 1 kcal/mol  (loss of hydrogen fluoride)
  N[C]F.[C-]#[O+]   barrier 62 ± 1 kcal/mol   reaction energy 26 ± 1 kcal/mol  (loss of carbon monoxide)
  C=O.N#CF   barrier 120 ± 1 kcal/mol   reaction energy 37 ± 1 kcal/mol  (loss of formaldehyde)


Reactions of C=NC(Br)CNN
  NNC/C=N/CBr   barrier 33 ± 1 kcal/mol   reaction energy -2 ± 1 kcal/mol  ([1,3] shift of a group)
  Br.C=N/C=C\NN   barrier 35 ± 1 kcal/mol   reaction energy 13 ± 1 kcal/mol  (loss of hydrogen bromide)
  C/N=C/Br.C=NN   barrier 46 ± 1 kcal/mol   reaction energy 15 ± 1 kcal/mol
  BrC1CNNCN1   barrier 48 ± 1 kcal/mol   reaction energy -13 ± 1 kcal/mol
  NN1CNC(Br)C1   barrier 52 ± 1 kcal/mol   reaction energy -12 ± 1 kcal/mol
  C=NC(Br)C=N.N   barrier 70 ± 1 kcal/mol   reaction energy -11 ± 1 kcal/mol  (loss of ammonia)


Reactions of CNCC/C(OC)=C(/C)Br
  C=C(OC)C(C)Br.C=NC   barrier 47 ± 1 kcal/mol   reaction energy 15 ± 1 kcal/mol
  C/C=C(/C/C=[NH+]/C)OC.[Br-]   barrier 63 ± 1 kcal/mol   reaction energy -1 ± 1 kcal/mol  (loss of bromide)
  Br.C=C=C(CCNC)OC   barrier 69 ± 1 kcal/mol   reaction energy 32 ± 1 kcal/mol  (loss of hydrogen bromide)
  CNCCC(=O)C(C)(C)Br   barrier 71 ± 1 kcal/mol   reaction energy -27 ± 1 kcal/mol  ([1,3] shift of a group)
  CNCC=C=C(C)Br.CO   barrier 82 ± 1 kcal/mol   reaction energy 30 ± 1 kcal/mol  (loss of methanol)


Reactions of C=C(CF)N1CC1O
  C/C(CF)=N/CC=O   barrier 30 ± 1 kcal/mol   reaction energy -20 ± 1 kcal/mol
  C=C(CF)NCC=O   barrier 44 ± 1 kcal/mol   reaction energy -21 ± 1 kcal/mol
  C=C(CF)N(C)C=O   barrier 48 ± 1 kcal/mol   reaction energy -31 ± 1 kcal/mol
  C=C(CF)/[N+]([CH2-])=C/O   barrier 50 ± 1 kcal/mol   reaction energy 30 ± 1 kcal/mol  (ring opening)
  C=C(O)/N=C(\C)CF   barrier 54 ± 2 kcal/mol   reaction energy -21 ± 1 kcal/mol
  OC1CCC(CF)=N1   barrier 55 ± 2 kcal/mol   reaction energy -37 ± 1 kcal/mol  ([1,3] shift of a group)


Reactions of C=CCC(C)(N)CN=C
  C=CCC(C)=N.C=NC   barrier 54 ± 1 kcal/mol   reaction energy 18 ± 1 kcal/mol
  C=CCC(=C)N.C=NC   barrier 59 ± 1 kcal/mol   reaction energy 22 ± 1 kcal/mol
  C=CCC(C)=N.C=[NH+][CH2-]   barrier 61 ± 1 kcal/mol   reaction energy 50 ± 1 kcal/mol
  C=C/C=C(/C)CN=C.N   barrier 67 ± 1 kcal/mol   reaction energy 14 ± 1 kcal/mol  (loss of ammonia)
  C=CCC(=C)CN=C.N   barrier 75 ± 1 kcal/mol   reaction energy 19 ± 1 kcal/mol  (loss of ammonia)


Reactions of C#CC(P)CC.OC#CC1CC1
  CCC(P)/C=C/C(=C=O)C1CC1   barrier 21 ± 1 kcal/mol   reaction energy -71 ± 1 kcal/mol  (addition)


Reactions of ClC#COC1CCCC1
  C1=CCCC1.O=C=CCl   barrier 29 ± 1 kcal/mol   reaction energy -14 ± 1 kcal/mol
  O=C=C(Cl)C1CCCC1   barrier 61 ± 1 kcal/mol   reaction energy -39 ± 1 kcal/mol  ([1,3] shift of a group)


Reactions of CC/C=C/C(S)CC
  CCC[C@@H]1S[C@H]1CC   barrier 56 ± 1 kcal/mol   reaction energy -5 ± 1 kcal/mol
  CCC/C=C(\S)CC   barrier 57 ± 1 kcal/mol   reaction energy -1 ± 1 kcal/mol
  C=C.CCC/C=C\S   barrier 64 ± 1 kcal/mol   reaction energy 27 ± 1 kcal/mol  (loss of ethylene)
  C/C=C\C=C\CC.S   barrier 64 ± 2 kcal/mol   reaction energy 18 ± 1 kcal/mol  (loss of hydrogen sulfide)


Reactions of C=CC(O)(O)C/C=C(\N)O
  C=CC(O)(O)CCC(N)=O   barrier 42 ± 1 kcal/mol   reaction energy -25 ± 1 kcal/mol  ([1,3] hydrogen shift)
  C=CC(=O)C/C=C(\N)O.O   barrier 43 ± 1 kcal/mol   reaction energy 6 ± 1 kcal/mol  (loss of water)
  N=C(O)C1CCC(O)(O)C1   barrier 53 ± 2 kcal/mol   reaction energy -26 ± 1 kcal/mol
  C=CC(=O)O.C=CC(N)O   barrier 54 ± 1 kcal/mol   reaction energy 7 ± 1 kcal/mol
  C=CC(N)(O)CC=C(O)O   barrier 54 ± 1 kcal/mol   reaction energy 4 ± 1 kcal/mol  ([3,3] sigmatropic shift)
  C=CC(O)(O)CCC(=N)O   barrier 66 ± 1 kcal/mol   reaction energy -10 ± 1 kcal/mol  ([1,3] hydrogen shift)
  C=CC(O)(O)CC=C=N.O   barrier 68 ± 1 kcal/mol   reaction energy 24 ± 1 kcal/mol  (loss of water)
  NC1(O)C=CC(O)(O)CC1   barrier 75 ± 1 kcal/mol   reaction energy -16 ± 1 kcal/mol